[R]C=CC=O with ozone (addition): computed barriers against R (electronic energies, gas phase; relative to separate molecules; lowest routes found)

R = methylsulfonyl: CS(=O)(=O)/C=C\C=O.O=[O+][O-] → CS(=O)(=O)/C=C\C(=O)OOO

barrier, reaction energy (kcal/mol)
2-furyl: 16.9 ± 2.1, -63.8 ± 0.5
H: 18.5 ± 2.0, -63.5 ± 0.3
methyl: 14.0 ± 2.0, -64.6 ± 0.3
benzyl: 14.0 ± 2.1, -64.9 ± 0.8
methylsulfonyl: 17.7 ± 2.2, -61.5 ± 0.8
mercapto: 16.7 ± 2.1, -64.0 ± 0.6
propargyl: 16.3 ± 2.0, -65.0 ± 0.4